Calculated reaction path (electronic energies, gas phase; from a machine-learned potential, ±0.8 kcal/mol)

C=C=C1[C@H](CNC)SC[C@@H]1C → C#C/C(=C/CNC)C(C)CS

26
reactant, positions in Å
C -2.603 0.353 -0.828
C -1.307 0.174 -0.776
C -0.010 -0.008 -0.762
C 0.962 0.854 -1.557
C 0.593 2.328 -1.582
C 2.339 0.590 -0.952
S 2.367 -1.175 -0.558
C 0.658 -1.095 0.061
C 0.645 -0.784 1.571
N -0.660 -0.696 2.195
C -1.427 -1.930 2.148
H -3.203 -0.137 -1.584
H -3.112 0.996 -0.122
H 0.975 0.465 -2.579
H 1.315 2.897 -2.167
H -0.392 2.471 -2.023
H 0.571 2.733 -0.570
H 2.483 1.182 -0.046
H 3.147 0.811 -1.645
H 0.196 -2.063 -0.124
H 1.169 0.158 1.735
H 1.217 -1.563 2.079
H -1.187 0.052 1.765
H -2.361 -1.790 2.689
H -0.864 -2.715 2.654
H -1.670 -2.279 1.138

26
transition state, 72.0 kcal/mol above the reactant
C -1.815 -1.105 -2.506
C -1.630 -0.274 -1.583
C -0.808 0.276 -0.630
C 0.198 1.240 -1.236
C 0.695 2.390 -0.365
C 1.387 0.345 -1.753
S 1.074 -1.410 -1.386
C -0.176 -0.830 0.084
C 0.699 -0.586 1.303
N -0.054 -0.114 2.453
C -0.888 -1.146 3.058
H -0.233 -1.507 -2.198
H -2.542 -1.571 -3.138
H -0.272 1.681 -2.114
H 1.435 2.984 -0.904
H -0.137 3.042 -0.107
H 1.153 2.050 0.562
H 2.340 0.603 -1.292
H 1.493 0.429 -2.832
H -0.835 -1.685 0.214
H 1.481 0.135 1.069
H 1.199 -1.516 1.580
H -0.637 0.661 2.161
H -1.427 -0.722 3.902
H -0.243 -1.939 3.439
H -1.619 -1.598 2.379

26
product, 23.8 kcal/mol relative to the reactant
C -2.698 -0.903 -2.301
C -1.762 -0.593 -1.599
C -0.630 -0.197 -0.817
C 0.415 0.613 -1.570
C 0.461 2.071 -1.105
C 1.810 -0.012 -1.551
S 1.879 -1.711 -2.176
C -0.594 -0.557 0.479
C 0.462 -0.249 1.500
N -0.057 0.225 2.780
C -0.789 -0.782 3.532
H 1.436 -1.437 -3.409
H -3.527 -1.184 -2.900
H 0.095 0.619 -2.614
H 1.149 2.645 -1.725
H -0.528 2.522 -1.181
H 0.789 2.154 -0.070
H 2.205 -0.076 -0.539
H 2.495 0.611 -2.127
H -1.430 -1.145 0.837
H 1.161 0.498 1.132
H 1.044 -1.153 1.706
H -0.648 1.031 2.621
H -1.100 -0.360 4.485
H -0.120 -1.618 3.740
H -1.678 -1.179 3.029

Changing bonds at start, saddle and product (Å; atoms numbered as listed): C1–H12 1.08, 1.66, 4.31; S7–C8 1.82, 2.01, 3.81; S7–H12 5.76, 1.54, 1.34